Calculated reactions, lowest barriers found (gas phase, no zero-point energy; ±0.5 kcal/mol)

{"reactant": "C[C@H]1[C@@H]2CO[C@H]1S2", "reactions_kcal_mol": [{"product": "C/C=C/OCC=S", "barrier": 37.1, "reaction_energy": 8.1}, {"product": "C[C@@H]1[C]OC[C@@H]1S", "barrier": 55.5, "reaction_energy": 30.4}]}